Easiest reactions found, calculated (electronic energies, gas phase; machine-learned potential)

reaction, reaction energy, barrier (kcal/mol)
C=C1S[C@@H](Cl)C(=S)N(C)[C@H]1Cl -> CN1/C(=C\Cl)SCC(=S)C1Cl | 11 ± 1 | 44 ± 1
C=C1S[C@@H](Cl)C(=S)N(C)[C@H]1Cl -> CN1/C(=C/Cl)SCC(=S)C1Cl | 9 ± 1 | 45 ± 1
C=C1S[C@@H](Cl)C(=S)N(C)[C@H]1Cl -> C/N=C1\SC/C(=C/Cl)SC1Cl | 2 ± 1 | 46 ± 1
C=C1S[C@@H](Cl)C(=S)N(C)[C@H]1Cl -> C/N=C1\SC/C(=C\Cl)SC1Cl | 4 ± 1 | 47 ± 1
C=C1S[C@@H](Cl)C(=S)N(C)[C@H]1Cl -> C=C1SC(Cl)=C(S)N(C)C1Cl | 12 ± 1 | 56 ± 1
C=C1S[C@@H](Cl)C(=S)N(C)[C@H]1Cl -> CN1C(=S)[C@H](Cl)[C@]2(CS2)[C@@H]1Cl | -11 ± 1 | 65 ± 2
CCC(=S)[Si@@](C)(O)[C@](F)(Cl)Br -> CCC(=S)[C@](F)(Cl)[Si@@](C)(O)Br | -33 ± 1 | 39 ± 1
CCC(=S)[Si@@](C)(O)[C@](F)(Cl)Br -> CCC(=S)[C@@](F)(Br)[Si@@](C)(O)Cl | -38 ± 1 | 41 ± 2
CCC(=S)[Si@@](C)(O)[C@](F)(Cl)Br -> CCC(=S)[Si@@](O)(Cl)[C@](C)(F)Br | -33 ± 1 | 48 ± 1
CCC(=S)[Si@@](C)(O)[C@](F)(Cl)Br -> C/C=C(/S)[Si@@](C)(O)[C@](F)(Cl)Br | 2 ± 1 | 58 ± 1
CCC(=S)[Si@@](C)(O)[C@](F)(Cl)Br -> C/C=C(\S)[Si@@](C)(O)[C@](F)(Cl)Br | -2 ± 1 | 64 ± 1